Loss of ammonia, calculated reaction energy and barrier (electronic energies, gas phase; products apart; closed-shell steps only; machine-learned potential)

reaction energy, barrier in kJ/mol
C/N=N/C(ON)=C(\C)S>>C/N=N/C(=O)C(C)=S.N  -129 ± 3  93 ± 3
CC(=S)C(N)(O)CO>>CC(=S)C(=O)CO.N  +50 ± 2  151 ± 2
CC=C=CCC(N)O>>CC=C=CCC=O.N  +49 ± 2  171 ± 2
CC(C)(F)CCC(N)O>>CC(C)(F)CCC=O.N  +42 ± 3  171 ± 3
COC(=N)C#CCNN>>COC(=N)C#CC=N.N  -47 ± 3  249 ± 3
CCC(ON)N(C)CO>>CCC(=O)N(C)CO.N  -201 ± 3  252 ± 9
CC/N=C(\CN)CNN>>CC/N=C(/C=N)CN.N  -58 ± 3  279 ± 3
CC(N)C/C=N/O>>C=CC/C=N/O.N  +74 ± 2  300 ± 2
N[C@@H]1CO[C@@H](CF)O1>>FCC1OC=CO1.N  +98 ± 2  306 ± 2
CC1(C)CCCC1(C)N>>C=C1CCCC1(C)C.N  +64 ± 3  308 ± 3
CN(N)C1NCSS1>>C=NC1NCSS1.N  -15 ± 2  315 ± 2
NOC(CCO)OCO>>N.O=C(CCO)OCO  -210 ± 3  323 ± 3
C[C@@H](N)C[C@@H](F)Cl>>C=CCC(F)Cl.N  +76 ± 2  324 ± 2